Calculated reactions and barriers (electronic energies, gas phase; relative to separate molecules; ±4 kJ/mol)

ClC1=N[C:2](=[CH2:1])N=C1.O=NC1C([OH:4])=[CH:3]1>>O=N[C@H]1C(=[O:4])[C@H:3]1[C@@:2]1([CH3:1])N=CC(Cl)=N1
broken O4–H5; formed C1–H5, C2–C3
energy change -150 kJ/mol, Ea = 139 kJ/mol